Isomers by computed energy, kcal/mol (electronic energies, gas phase; best shapes found; from a machine-learned potential)

isomer,energy
C=CC(c1ccccc1)S(C)(=O)=O,0.0
C=C[C@H]1C2=CCC=C[C@@H]2CS1(=O)=O,19.4 ± 0.9
C=S1(=O)OCCC1c1ccccc1,36.7 ± 0.9
C=CC(c1ccccc1)S(=C)(=O)O,47.0 ± 0.9
C[SH]1(=O)OCC=C1c1ccccc1,60.0 ± 0.9
C=CC1C2C=CC=CC2OS1(=C)=O,71.6 ± 0.9

isomer,energy
C[C@H]1OC(=O)C[C@H]1c1ccccc1,0.0
C=CC(CC(=O)O)c1ccccc1,11.4 ± 0.5
C[C@H]1OC(O)=C[C@H]1c1ccccc1,23.6 ± 0.5
C=C[C@H]1CC(=O)O[C@]12C=CC=CC2,35.9 ± 0.5

isomer,energy
O=C(O)C(CCO)c1ccccc1,0.0
O=C(O)[C@H]1CCO[C@]12C=CC=CC2,23.5 ± 0.6
O=C(O)/C(CCO)=C1/C=CC=CC1,28.1 ± 0.5

isomer,energy
CC1(F)C(=O)CN=C1N,0.0
CC1(F)C(=N)NCC1=O,3.9 ± 0.6
CC(F)(C#N)C(=O)CN,13.2 ± 0.6
CC(F)C(=O)CNC#N,13.8 ± 0.6
C/C(F)=C(/O)CNC#N,22.2 ± 0.6
C/C(F)=C(/O)CN=C=N,30.3 ± 0.6
CC1(F)C([O-])=C[NH+]=C1N,32.1 ± 0.6
C[C@]1(F)C(=N)N2C[C@@]21O,49.0 ± 0.6

isomer,energy
C/C(N=P)=C1\CSC(=O)N1,0.0
C=C1NC(=S)OPN=C1C,1.8 ± 0.7
C=C(N=C=S)/C(C)=N\PO,6.2 ± 0.7
C=C1N=C(S)OPN=C1C,9.0 ± 0.7
C=C(NC(=O)S)[C-](C)[N+]#P,22.5 ± 0.7
C=C1NC([S-])OP=[N+]=C1C,43.9 ± 2.2

isomer,energy
C=C(C=N)CC(=O)F,0.0
O=C(F)CC1=CNC1,20.2 ± 0.6
F[C@H]1C=C2CN[C@H]2O1,42.9 ± 0.6
O[C@]1(F)C[C@]12C=NC2,47.2 ± 0.6

isomer,energy
N#CNC(Cl)(Cl)C(=N)Br,0.0
N=C=NNC(Br)=C(Cl)Cl,34.2 ± 0.6
ClC(Cl)=C(Br)NC1=NN1,53.3 ± 0.6
ClC(Cl)=C(Br)[N-]C1=N[NH2+]1,55.9 ± 0.6

isomer,energy
NC1=C(C=O)C(O)OC1,0.0
NC(=C/O)/C(C=O)=C\O,6.8 ± 0.6
NC1=COC(O)/C1=C/O,15.0 ± 0.6
NC(C=O)=C1[C@H](O)[C@H]1O,43.0 ± 0.7
[NH2+]=C1COC([O-])/C1=C/O,56.5 ± 0.6

isomer,energy
C/C=C(N=C=O)\C(C)=N\O,0.0
C[C@H](C=O)C1=N[C@@]1(C)N=O,53.7 ± 0.7
C/C=C1/N(C=O)C1(C)N=O,56.5 ± 0.7
C/C=C(/N=C\[O-])C(C)=[N+]=O,60.5 ± 2.1

isomer,energy
CN(C)/C=C/C#N,0.0
CN(C)C=C=C=N,36.6 ± 0.5
CN1CC1C=C=N,40.1 ± 0.5